Easiest reactions found, calculated (gas phase, electronic energies; reactants and products apart; closed-shell steps only; machine-learned potential)

product, reaction energy, barrier (kcal/mol)

Start: C/C=N/[C@H](N)C[C@](C)(O)C=O
C/C=N/[C@H](N)C[C@@H](O)C(C)=O	-1.2 ± 0.8	48.0 ± 0.8
C/C=N/C(N)/C=C(/C)O.C=O	+28.1 ± 0.8	75.3 ± 0.8  (loss of formaldehyde)
C/C=N/C(N)/C=C(/C)C=O.O	+18.1 ± 0.8	75.7 ± 0.8  (loss of water)
C/C=N/C(N)CC(C)=C=O.O	+18.9 ± 0.8	88.0 ± 0.8  (loss of water)
C.C/C=N/C(N)CC(=O)C=O	+15.4 ± 0.8	96.2 ± 0.8  (loss of methane)
C/C=N/C(C)N.CC(=O)C=O	+17.8 ± 0.8	98.7 ± 0.8
Start: CC/C([SiH3])=C(/C)CC(C)F
C=CC/C(C)=C(/[SiH3])CC.F	+16.6 ± 0.7	59.9 ± 0.7  (loss of hydrogen fluoride)
C/C=C/C(C)=C(/[SiH3])CC.F	+11.2 ± 0.7	60.4 ± 0.7  (loss of hydrogen fluoride)
C=C(C)C([SiH3])CC.C=CF	+28.9 ± 0.7	64.3 ± 0.7
CC[C@H]1[SiH2][C@@]1(C)C[C@H](C)F	+11.7 ± 0.7	67.0 ± 2.1
C.C=C([SiH3])/C(C)=C\C(C)F	+19.5 ± 0.7	80.5 ± 2.1  (loss of methane)
C=C(C)/C([SiH3])=C\C.CCF	+23.5 ± 0.7	81.3 ± 2.1
C=CF.CCC([SiH3])=C(C)C	+27.8 ± 0.7	85.0 ± 2.1
Start: C=CC(O)/C=C(/O)CNN
C=CC(O)CC(=C)O.N=N	+12.9 ± 0.7	48.2 ± 0.7
C=C(O)CNN.C=CC=O	+10.5 ± 0.7	72.0 ± 0.8
Start: B[C@](N)(O)[C@H](CC)CF
BC(=O)C(CC)CF.N	+11.5 ± 0.6	44.5 ± 0.7  (loss of ammonia)
Start: C=NCC(=C)COC
C#N.C=C(C)COC	-0.7 ± 0.6	44.7 ± 0.6  (loss of hydrogen cyanide)
C=NCC(=C)C.C=O	+7.5 ± 0.6	49.7 ± 0.6  (loss of formaldehyde)
CO/C=C1\CCNC1	-14.2 ± 0.6	57.8 ± 0.6
COCC1C=NCC1	-22.7 ± 0.6	67.3 ± 0.6
C=C1CNCC1OC	-13.9 ± 0.6	95.8 ± 0.6
Start: CC1CC(=N)S1.CCC1N[SiH2]1
CC[C@H]1[SiH2]N1C(=N)C[C@@H](C)S	-22.2 ± 0.8	33.9 ± 0.8